[1,3] hydrogen shift, calculated (gas phase, no zero-point energy; closed-shell steps only; from a machine-learned potential, ±2 kJ/mol)

(barrier, reaction energy; kJ/mol)
- CC(=O)CN(C(=O)O)C(F)F → C/C(O)=C\N(C(=O)O)C(F)F: 276, 51
- S=C1CCOC(S)=N1 → SC1=CCOC(S)=N1: 242, 35
- C/N=C/CC(=O)Cl → CN/C=C\C(=O)Cl: 220, -38
- O=C1NC12CC=C2F → OC1=NC12CC=C2F: 290, 28
- CC(=O)CN(C)C(=O)O → C=C(O)CN(C)C(=O)O: 292, 36
- CC1=N[C@H](Cl)[C@@H](C)[SiH2]1 → C=C1N[C@H](Cl)[C@@H](C)[SiH2]1: 282, 2
- COCNC(=O)O → COCN=C(O)O: 224, 81
- CN[C@H]1C[C@@H]1N → CN[C-]1CC1[NH3+]: 322, 308